Isomers by computed energy, kcal/mol (gas phase, no zero-point energy; best shapes found; machine-learned potential)

COC1CN(CO)CN1  0.0
CNCN(CO)CC=O  2.4 ± 0.6
C=NC(CNCO)OC  9.4 ± 0.6

CC(=O)OC1C=C1N  0.0
C=C1O[C@@H]2C[C@]2(N)O1  3.8 ± 0.6
CC(=O)OC1(N)C=C1  5.9 ± 0.6
C=C(O)OC1CC1=N  25.1 ± 0.6
C=C(O)OC1C=C1N  26.9 ± 0.6

C/C(F)=N\C1=NCCC1(C)F  0.0
C=C(F)/N=C1\NCCC1(C)F  4.5 ± 0.8
C=C(F)N=C=NCCC(C)F  26.6 ± 0.8
C=C(F)CCN=C=NC(C)F  26.8 ± 0.8
C/C(F)=N\[C-]1[NH+]=CCC1(C)F  36.3 ± 0.8

C/C(N)=P/CC#N  0.0
CC(=N)PCC#N  4.8 ± 0.5
CC(=N)PC=C=N  27.7 ± 0.5
CC(=N)P1CC1=N  33.4 ± 0.5

O=C1NOCCOC1Cl  0.0
NO/C=C/C(=O)C(O)Cl  4.7 ± 0.6
C=COC(Cl)C(=O)ON  9.2 ± 0.6
NOC[C@@H]1O[C@@H](Cl)C1=O  24.7 ± 0.6
NOC[C@H]1O[C@@]1(Cl)C=O  33.5 ± 0.6

OCC1=CCOC1=S  0.0
O=CC1=C(S)OCC1  1.5 ± 0.6
C=C1CCOC(=S)O1  8.5 ± 0.6
S=C1OCCC12CO2  19.4 ± 0.6
C=CC1(C(O)=S)CO1  27.3 ± 0.6
O=CCC1(C=S)CO1  31.9 ± 0.6

B/C=C\S  0.0
BCC=S  4.0 ± 0.3
[BH3-]CC#[S+]  29.2 ± 0.3

CO[C@@]1(O)CCO[C@H](S)C1  0.0
C=C[C@@](O)(C[C@H](O)S)OC  11.7 ± 0.7
CO[C@@]1(C[C@H](O)S)O[C@H]1C  22.2 ± 0.7

C[NH+](CS)[SiH2][S-]  0.0
CNC(S)[SiH2]S  8.2 ± 0.4
C[NH2+]C([S-])[SiH2]S  20.9 ± 0.4

C=C1C/C(=N\N)C1SC  0.0
C=C1CC(NN)=C1SC  3.1 ± 0.6
CS[C@@]12C[C@@H]1C/C2=N\N  4.8 ± 0.6
C=C(C)C(C#[N+][NH-])SC  17.5 ± 0.6
CS[C@H]1[C@@]2(N=N)C[C@]12C  21.1 ± 0.6